Ring closure (ring of 3), calculated (electronic energies, gas phase; from a machine-learned potential, ±0.6 kcal/mol)

barrier in kcal/mol
CC1=N/C(=C\CN)N=C1>>Cc1cnc(C2C[NH2+]2)[n-]1  30.8
CC1=N/C(=C\CN)N=C1>>CC1=CN=C2C(CN)N12  48.7
CC1BCOC(=N)O1>>CC1[BH-]2COC(=N)[O+]21  3.4
CBC1(OC)NCC(O)=C1Br>>COC12[BH-](C)[NH+]1CC(O)=C2Br  0.5
FC1=C2NC2C(CCl)=C1>>FC12C=C(CCl)C3[C-]1[NH+]32  25.9